Isomers, calculated energies in kcal/mol (gas phase, electronic energies; best shapes found)

O=S=NC(S)/C=C/F < O=[S+]NC([S-])/C=C/F < O=[N+]([S-])C(S)/C=C/F < F/C=C/C(S)N1OS1
0.0, 33.5 ± 2.1, 38.3 ± 0.6, 63.6 ± 0.6

C=NC(S)C/C=N/O < CN1/C(=N/O)CC1S < CN1C=[N+]([O-])CC1S < CN1[C@H](S)C[C@@H]1N=O < CN1C2CC1[NH+]([O-])S2
0.0, 0.4 ± 0.6, 1.8 ± 0.6, 21.6 ± 0.6, 36.0 ± 0.6